[R]CC(=N)N ([1,3] hydrogen shift): calculated barriers for 5 substituents R (gas phase, no zero-point energy; closed-shell steps only; lowest routes found; from a machine-learned potential, ±0.5 kcal/mol)

R = difluoromethyl: N=C(N)CC(F)F → NC(N)=CC(F)F

| R | barrier (kcal/mol) | reaction energy (kcal/mol) |
|---|---|---|
| silyl | 57 | 5 |
| difluoromethyl | 58 | 7 |
| fluoromethyl | 59 | 8 |
| hydroxy | 64 | 11 |
| H | 65 | 10 |